Isomers by computed energy, kJ/mol (electronic energies, gas phase; best shapes found; machine-learned potential, ±3 kJ/mol)

C[C@@H]1CN=C[Si@H]1C  0
C=C[SiH](C)CN=C  71
C[C@@H]1CN[C][Si@H]1C  145

C#CCCC(C#N)CC=O  0
N#C[C@@H]1CC=C=C[C@@H](O)C1  17
C#CCC[C@@H]1C(=N)[C@H]1C=O  150

C=CN(SN=O)C(=O)S  0
C=CN(S)C(=O)SN=O  28
C=C(N=O)N(S)C(=O)S  32

C=C1CCNC1CO  0
C=C1OCC1NCC  89
C#CC(CO)NCC  114